Calculated start, saddle point and product (gas phase, electronic energies; from a machine-learned potential, ±0.4 kcal/mol)

C=C(C)C(OC)/C(O)=C\C → C/C=C(/O)C=C(C)C.C=O (loss of formaldehyde)

24
reactant, positions in Å
C 0.801 2.016 1.543
C 0.589 1.157 0.546
C 1.418 1.127 -0.702
C -0.523 0.132 0.647
O -1.354 0.131 -0.497
C -2.092 1.331 -0.605
C 0.039 -1.248 0.879
O 0.249 -1.391 2.231
C 0.336 -2.210 0.002
C 0.202 -2.181 -1.488
H 0.183 2.008 2.429
H 1.611 2.733 1.503
H 2.166 1.916 -0.686
H 0.790 1.254 -1.584
H 1.922 0.166 -0.805
H -1.124 0.365 1.534
H -2.739 1.226 -1.471
H -1.439 2.197 -0.740
H -2.704 1.493 0.287
H 0.704 -2.224 2.381
H 0.724 -3.133 0.426
H -0.503 -2.943 -1.823
H 1.161 -2.403 -1.958
H -0.149 -1.220 -1.845

24
transition state, 48.2 kcal/mol above the reactant
C 0.114 2.299 0.727
C 0.647 1.024 0.512
C 1.671 0.815 -0.566
C -0.106 -0.005 1.068
O -1.711 0.117 -0.068
C -2.092 1.336 -0.321
C 0.227 -1.440 1.012
O 0.363 -1.908 2.301
C 0.369 -2.236 -0.054
C 0.170 -1.873 -1.491
H -0.397 2.498 1.662
H 0.568 3.161 0.255
H 2.438 1.584 -0.511
H 1.217 0.865 -1.558
H 2.145 -0.158 -0.467
H -0.676 0.245 1.954
H -2.163 1.608 -1.380
H -1.112 2.117 -0.003
H -2.887 1.754 0.308
H 0.519 -2.854 2.265
H 0.623 -3.272 0.152
H -0.474 -2.609 -1.972
H 1.118 -1.868 -2.036
H -0.304 -0.903 -1.586

24
product, 2.8 kcal/mol relative to the reactant
C -0.068 2.588 0.337
C 0.543 1.221 0.264
C 1.637 1.059 -0.746
C 0.130 0.247 1.089
O -3.132 -1.206 -0.469
C -2.842 -0.071 -0.188
C 0.609 -1.139 1.130
O 0.948 -1.487 2.418
C 0.667 -2.011 0.114
C 0.222 -1.760 -1.291
H -0.852 2.642 1.090
H 0.691 3.336 0.571
H 2.358 1.870 -0.636
H 1.242 1.121 -1.762
H 2.153 0.110 -0.636
H -0.601 0.491 1.853
H -2.335 0.595 -0.905
H -0.495 2.870 -0.629
H -3.071 0.359 0.799
H 1.120 -2.431 2.441
H 1.037 -3.007 0.338
H -0.463 -2.542 -1.618
H 1.065 -1.751 -1.985
H -0.295 -0.809 -1.378

Changing bonds at start, saddle and product (Å; atoms numbered as listed): C4-O5 1.41, 1.97, 3.89; C6-H18 1.09, 1.29, 3.79; C1-H18 3.20, 1.44, 1.09